Isomers by computed energy, kJ/mol (electronic energies, gas phase; best shapes found; machine-learned potential, ±2 kJ/mol)

N=C(C=S)C(=O)CF  0
O=C=C(C=S)NCF  8
O=C(CF)C12[CH-][S+]1N2  45
FCC1=C(C=S)NO1  225